Isomers by computed energy, kcal/mol (gas phase, electronic energies; best shapes found; from a machine-learned potential, ±0.5 kcal/mol)

C/N=C(\Cl)C(Cl)Br < C/N=C(\Br)C(Cl)Cl < C=NC(Cl)(Cl)CBr < C/N=C/C(Cl)(Cl)Br < CN1C(Br)C1(Cl)Cl
0.0, 0.3, 3.7, 11.1, 22.4